Computed reactions, easiest found (gas phase, electronic energies; products apart; from a machine-learned potential)

**NC[SiH]1CO1**
- NCC[SiH]=O: activation energy 52 ± 2 kcal/mol, ΔE -19 ± 1 kcal/mol
- NC[SiH2]C=O: activation energy 58 ± 1 kcal/mol, ΔE 8 ± 1 kcal/mol
- NC[Si-]1C[OH+]1: activation energy 59 ± 1 kcal/mol, ΔE 27 ± 1 kcal/mol
- C1[NH2+][SiH-]1.C=O: activation energy 59 ± 1 kcal/mol, ΔE 45 ± 1 kcal/mol
- C[Si](=O)CN: activation energy 60 ± 2 kcal/mol, ΔE -27 ± 1 kcal/mol
- N/C=[SiH]/CO: activation energy 66 ± 1 kcal/mol, ΔE 32 ± 1 kcal/mol
- N/C=[SiH]\CO: activation energy 71 ± 1 kcal/mol, ΔE 30 ± 1 kcal/mol